Calculated reactions (electronic energies, gas phase; from a machine-learned potential)

Start: CC(=N)C(O)(C=C=N)C(=N)O
→ C[C@@]1(N)[C@H](C#N)[C@]1(O)C(=N)O: Ea = 1.22 ± 0.03 eV
→ CC(=N)/C(=C/C#N)C(=N)O.O: Ea = 2.32 ± 0.03 eV
→ C=C=N.CC(=N)C(=O)C(=N)O: Ea = 2.44 ± 0.03 eV
→ CC(=N)C(O)(CC#N)C(=N)O: Ea = 2.81 ± 0.03 eV
→ CC=N.N#C/C=C(/O)C(=N)O: Ea = 2.94 ± 0.03 eV

Start: CC[C@@H]1C=NC(N)=N[C@H]1C
→ C/C=N/C(N)=N\C=C/CC: Ea = 1.67 ± 0.03 eV
→ CCC1CN=C(N)N=C1C: Ea = 1.71 ± 0.03 eV
→ CCC1=CN=C(N)NC1C: Ea = 2.00 ± 0.03 eV
→ CC[C@@H]1C=NC(=N)N[C@H]1C: Ea = 2.12 ± 0.03 eV
→ CC[C@@H]1C=[NH+]C(=N)[N-][C@H]1C: Ea = 2.28 ± 0.03 eV
→ CC[C@@]12CN=C(N)N1[C@H]2C: Ea = 2.67 ± 0.03 eV
→ C[C@@H]1NC(N)=N[C@H]2CC[C@H]21: Ea = 2.98 ± 0.03 eV
→ CC[C@@H]1CN=C(N)N2C[C@@H]12: Ea = 3.11 ± 0.09 eV

Start: N=NC1=C(Br)CO1
→ C=C(Br)C(=O)N=N: Ea = 1.29 ± 0.02 eV
→ N=[N+]1[C-]=C(Br)CO1: Ea = 2.50 ± 0.09 eV
→ N/N=C1\OC=C1Br: Ea = 3.61 ± 0.03 eV